Loss of methanol, calculated reaction energy (gas phase, electronic energies; products apart; closed-shell steps only; machine-learned potential)

reaction energy in kcal/mol
- CCN(S)C(C)(N)OC → CCN(S)C(C)=N.CO: +7.9 ± 0.7
- COC(C)(N)/C(F)=C/CCO → CC(=N)/C(F)=C/CCO.CO: +11.7 ± 0.8
- CC[C@](N)(OC)[C@@H](S)C=O → CCC(=N)C(S)C=O.CO: +15.2 ± 0.7
- C/C=C(\C(C)=O)N(C)OC → C=N/C(=C/C)C(C)=O.CO: -17.8 ± 0.7
- CCC(C)(OC)[SiH2]C → C/C=C(\C)[SiH2]C.CO: +11.2 ± 0.6
- CCC(C)(OC)[SiH2]C → C=C(CC)[SiH2]C.CO: +12.8 ± 0.6
- COC(C)(P)CC(C)(C)N → C=C(P)CC(C)(C)N.CO: +14.1 ± 0.7
- CCC(C)(OC)[SiH2]C → CC/C(C)=[SiH]\C.CO: +32.3 ± 0.6
- CO[C@H](C)[C@@H]1OC=C1C → C=CC1OC=C1C.CO: +19.2 ± 0.4
- COC[C@H](C)[C@H](C)[C@@H](C)F → C=C(C)[C@H](C)[C@@H](C)F.CO: +13.7 ± 0.7
- COC(C)=C1CC1 → C=C=C1CC1.CO: +34.0 ± 0.3
- C=CC(F)(C=C)OC → C=C=C(F)C=C.CO: +34.8 ± 0.6